Calculated reaction energies (electronic energies, gas phase; products apart; closed-shell steps only; from a machine-learned potential)

C[C@@H]1NN[C@@H](CO)NN1

| product | reaction energy (kcal/mol) | kind |
|---|---|---|
| CC(NN)N/N=C/CO | 7.3 ± 0.7 |  |
| C/C=N/NC(CO)NN | 5.5 ± 0.6 |  |
| C[C@H](NN)NN[C@@H]1CO1 | 26.8 ± 0.6 |  |
| CC1NN[C-](CO)N[NH2+]1 | 68.5 ± 0.6 | hydrogen shift |
| C=CNNC(CO)NN | 17.0 ± 0.6 |  |

---

CC1(O)CCC1=S

| product | reaction energy (kcal/mol) | kind |
|---|---|---|
| CC(=[OH+])C1([S-])CC1 | 35.5 ± 0.5 | [1,2] shift of a group |
| C=C(S)CC(C)=O | -11.8 ± 0.5 |  |
| CCC(=S)C(C)=O | -13.6 ± 0.5 |  |

---

C[C@H]1O[C@@H](C=N)O[C@H]1OCN

| product | reaction energy (kcal/mol) | kind |
|---|---|---|
| C[C@H](C=O)O[C@@H](C=N)OCN | 8.9 ± 0.8 |  |
| CC(OCC=N)C(=O)OCN | -9.9 ± 0.8 |  |
| C=O.C[C@H]1O[C@@H](C=N)O[C@H]1N | 18.6 ± 0.8 | loss of formaldehyde |

---

C=CC1=CCC(=O)O1

| product | reaction energy (kcal/mol) | kind |
|---|---|---|
| O=C1CC2CC=C2O1 | 26.7 ± 0.3 | ring closure (ring of 4) |
| C=CC(=O)C=C.[C-]#[O+] | 23.9 ± 0.3 | retro-[4+1] cycloaddition |
| C=CC(=O)CC=C=O | 22.0 ± 0.3 |  |
| C=CC(=O)/C=C\C=O | 24.1 ± 0.3 |  |
| C=Cc1ccc(O)o1 | 10.8 ± 0.3 | [1,3] hydrogen shift |
| O=C1CC=C=CCO1 | 41.0 ± 0.3 | [3,3] sigmatropic shift |

---

C/C=C(N)\N=C\C

| product | reaction energy (kcal/mol) | kind |
|---|---|---|
| C=C/C(N)=N\CC | -3.0 ± 0.5 | [1,5] hydrogen shift |
| C[C@H]1C(N)=N[C@H]1C | -3.6 ± 0.5 | ring closure (ring of 4) |
| C/C=N/C(=N)CC | -7.2 ± 0.5 | [1,3] hydrogen shift |
| C=CN/C(N)=C\C | 2.6 ± 0.5 | [1,3] hydrogen shift |
| CC/N=C1\NC1C | 23.0 ± 0.5 |  |
| CC1CCC(N)=N1 | -26.3 ± 0.5 |  |
| CC1CC=C(N)N1 | -13.2 ± 0.5 |  |

---

C=C(C)[C@H]1C[C@@H]1BP

| product | reaction energy (kcal/mol) | kind |
|---|---|---|
| CC(C)=CCC1BP1 | 7.4 ± 0.6 |  |
| C=C(C)C(C)/C=B\P | 13.6 ± 0.6 |  |
| CC1=CCC(BP)C1 | -17.2 ± 0.6 | [1,3] shift of a group |
| B=P.C=C(C)C1CC1 | 37.5 ± 0.6 |  |
| CC(C)=C/C=C/BP | -11.9 ± 0.6 |  |